Calculated start, saddle point and product (electronic energies, gas phase; from a machine-learned potential, ±2 kJ/mol)

CN(C)C(=O)C(=S)S → C[N+](C)=C(O)C(=S)[S-] ([1,4] hydrogen shift)

Reactant (Å):
C -0.399 -0.780 1.287
N 0.279 -0.432 0.053
C 1.156 -1.447 -0.500
C 0.126 0.724 -0.621
O 0.608 0.951 -1.723
C -0.672 1.833 0.040
S -0.243 2.502 1.459
S -2.002 2.425 -0.897
H -1.277 -0.163 1.437
H 0.263 -0.663 2.145
H -0.716 -1.820 1.220
H 1.719 -1.018 -1.320
H 0.574 -2.295 -0.864
H 1.837 -1.794 0.276
H -1.735 1.701 -1.994

Transition state (Å), 38 kJ/mol above it:
C 0.006 -0.765 1.486
N 0.234 -0.395 0.092
C 1.038 -1.341 -0.680
C -0.313 0.615 -0.558
O -0.208 0.665 -1.822
C -1.062 1.797 0.076
S -0.997 2.160 1.678
S -1.808 2.694 -1.161
H -0.965 -0.426 1.820
H 0.766 -0.332 2.132
H 0.054 -1.851 1.535
H 1.522 -0.827 -1.501
H 0.409 -2.137 -1.080
H 1.783 -1.768 -0.015
H -0.938 1.635 -2.004

Product (Å), at 30 kJ/mol:
C -0.150 -0.789 1.445
N 0.187 -0.391 0.079
C 1.020 -1.345 -0.653
C -0.256 0.678 -0.527
O -0.003 0.770 -1.802
C -1.015 1.832 0.084
S -0.697 2.247 1.659
S -1.967 2.623 -1.058
H -1.095 -0.358 1.745
H 0.622 -0.459 2.134
H -0.215 -1.876 1.444
H 1.542 -0.846 -1.458
H 0.402 -2.144 -1.060
H 1.734 -1.766 0.050
H -0.589 1.546 -2.084

Bond lengths, start to saddle to product (Å; atoms in order): S8–H15 1.34, 1.61, 2.03; O5–H15 2.47, 1.23, 1.01